Computed reactions, easiest found (electronic energies, gas phase; products apart, ions in contact; closed-shell steps only; from a machine-learned potential)

reaction, barrier, reaction energy (kJ/mol)
CC(=O)O[P+](O)(O)OCCF>>C/C(O)=[O+]/P(=O)(O)OCCF  52 ± 3  +13 ± 3
CC(=O)O[P+](O)(O)OCCF>>C[P+](O)(O)OCCF.O=C=O  406 ± 3  +2 ± 3
C/N=C(/COC)C(Cl)NC>>C/N=C/C(COC)=N\C.Cl  119 ± 3  +71 ± 3
C/N=C(/COC)C(Cl)NC>>C=N/C(=C/NC)COC.Cl  139 ± 3  +76 ± 3
C/N=C(/COC)C(Cl)NC>>C=[O+]C/C(=C/NC)NC.[Cl-]  250 ± 9  +228 ± 9
C/N=C(/COC)C(Cl)NC>>CN/C(=C/OC)C(Cl)NC  266 ± 3  +12 ± 3
CC1(SCN)NN1CN>>CC(=S)N(CN)NCN  234 ± 3  -89 ± 3
CO/C(C)=C(/C)C#CO>>CC1=C(C)/C(=C/O)CO1  204 ± 2  -205 ± 2
CO/C(C)=C(/C)C#CO>>CC1=C(C)C([C]O)CO1  238 ± 8  -7 ± 2
CO/C(C)=C(/C)C#CO>>C=C(OC)C(C)=C=CO  267 ± 2  -45 ± 2